Lowest calculated barriers found (gas phase, no zero-point energy; relative to separate molecules; from a machine-learned potential, ±0.6 kcal/mol)

Reactions of F.NC(=O)CC(=O)F
1. NC(O)(F)CC(=O)F; barrier 33.3 kcal/mol; ΔE = 0.5 kcal/mol